Calculated relative energies of isomers, eV (electronic energies, gas phase; best shapes found; from a machine-learned potential)

CC(C)C1C=CCC1  0.00
CC/C=C/C=C(C)C  0.43 ± 0.01
C=C(C)/C=C/C(C)C  0.44 ± 0.01
C=C/C=C\CC(C)C  0.60 ± 0.01
C=CC/C=C/C(C)C  0.75 ± 0.01
CC(C)/C=C/C1CC1  0.99 ± 0.01
CCC/C=C/C1CC1  1.05 ± 0.01
CCC=C=CC(C)C  1.13 ± 0.01

---

CCC(=O)/C=C(/O)C(C)F  0.00
CCC(=O)C/C(O)=C(/C)F  0.20 ± 0.03
CC/C(O)=C/C(O)=C(/C)F  0.57 ± 0.03